Calculated reactions (electronic energies, gas phase; closed-shell steps only; ±0.7 kcal/mol)

reactant: C=C[C:2]([O-])(C=[CH2:1])[CH2:3]C#[N:4]
product: C=C/[C:2]([O-])=C\[CH2:1][N:4]=C=[CH2:3]
bonds: broken C2–C3; formed C1–N4
barrier: 22.9 kcal/mol

reactant: C=CC(C=[CH2:1])(CC#N)[O-:2]
product: C=CC(C=[CH-:1])(CC#N)[OH:2]
bonds: broken C1–H3; formed O2–H3
barrier: 23.9 kcal/mol

reactant: C=CC(C=C)([O-:1])[CH2:2]C#N
product: C=CC(C=C)([OH:1])[CH-:2]C#N
bonds: broken C2–H3; formed O1–H3
barrier: 30.0 kcal/mol

reactant: C=CC(C=C)([O-:1])[CH2:2][C:3]#N
product: C=CC1(C=C)[O:1][CH2:2]1.N#[C-:3]
bonds: broken C2–C3; formed O1–C2
barrier: 38.7 kcal/mol

reactant: C=CC(CC#N)([CH:1]=C)[O-:2]
product: C=CC(CC#N)([C-:1]=C)[OH:2]
bonds: broken C1–H3; formed O2–H3
barrier: 42.5 kcal/mol

reactant: N#CC[C:2]([O-])(C=[CH2:1])[CH:3]=[CH2:4]
product: N#CC/[C:2]([O-])=C\[CH3:1].[CH:3]#[CH:4]
bonds: broken C2–C3, C4–H5; formed C1–H5
barrier: 57.4 kcal/mol

* * *

reactant: C/C(=[N:1]\O)[C@@:2](C)(O)[C@H:3](C)[SH:4]
product: C/C([NH:1]O)=[C:2](\C)O.C[CH:3]=[S:4]
bonds: broken C2–C3, S4–H5; formed N1–H5
barrier: 41.7 kcal/mol

reactant: C[C@H](S)[C@](C)(O)/[C:1](C)=N/[OH:2]
product: C[C@H](S)[C@](C)(O)[C@@H:1](C)N=[O:2]
bonds: broken O2–H3; formed C1–H3
barrier: 87.0 kcal/mol

reactant: C[C@@H](S)[C@:2](C)(/[C:1](C)=N/O)[OH:3]
product: C/[CH:1]=N\O.CC(S)[C:2](C)=[O:3]
bonds: broken C1–C2, O3–H4; formed C1–H4
barrier: 89.8 kcal/mol

reactant: C/C(=N\O)[C@](C)(O)[C@@H:1]([CH3:2])[SH:3]
product: C/C(=N\O)C(C)(O)[CH:1]=[S:3].[CH4:2]
bonds: broken C1–C2, S3–H4; formed C2–H4
barrier: 92.6 kcal/mol

reactant: C/C(=N\O)[C@@:1](C)([OH:2])[C@H:3](C)S
product: C/C(=N\O)[C:1](C)=[O:2].C[CH2:3]S
bonds: broken C1–C3, O2–H4; formed C3–H4
barrier: 96.8 kcal/mol

reactant: C/C(=N\O)[C@:1](C)(O)[C@@H:2](C)[SH:3]
product: C/C(=N\O)[CH:1](C)O.C[CH:2]=[S:3]
bonds: broken C1–C2, S3–H4; formed C1–H4
barrier: 97.5 kcal/mol

* * *

reactant: NCCC(O)[CH2:1][O:2][N+:3](=O)[O-:4]
product: NCCC(O)[CH:1]=[O:2].O=[N:3][OH:4]
bonds: broken C1–H5, O2–N3; formed O4–H5
barrier: 46.5 kcal/mol